Calculated reactions, lowest barriers found (gas phase, electronic energies; reactants and products apart)

reactant: COCC(=C=NS)C(C)C
product: COCC(C#[N+][S-])C(C)C
barrier: 186 ± 3 kJ/mol
reaction energy: -47 ± 3 kJ/mol

reactant: COCC(=C=NS)C(C)C
product: C=C(/C=N/S)C(C)C.C=O
barrier: 198 ± 3 kJ/mol
reaction energy: -10 ± 3 kJ/mol

reactant: COCC(=C=NS)C(C)C
product: COC/C(=C/N=S)C(C)C
barrier: 242 ± 3 kJ/mol
reaction energy: +13 ± 9 kJ/mol

reactant: COCC(=C=NS)C(C)C
product: C=C(/C(=N/S)OC)C(C)C
barrier: 247 ± 3 kJ/mol
reaction energy: -77 ± 3 kJ/mol

reactant: COCC(=C=NS)C(C)C
product: C=CC.COCC#CNS
barrier: 290 ± 3 kJ/mol
reaction energy: +180 ± 3 kJ/mol

reactant: CC(=C=O)CP.SC1=NC1Br
product: C/C(CP)=C(\O)N1C(=S)C1Br
barrier: 42 ± 3 kJ/mol
reaction energy: -97 ± 3 kJ/mol

reactant: CC(=C=O)CP.SC1=NC1Br
product: C/C(CP)=C(/O)N1C(S)=C1Br
barrier: 133 ± 3 kJ/mol
reaction energy: +79 ± 3 kJ/mol

reactant: CC(=C=O)CP.SC1=NC1Br
product: C[C@]1(CP)C(=O)N=C(S)[C@H]1Br
barrier: 143 ± 4 kJ/mol
reaction energy: -313 ± 3 kJ/mol